Calculated relative energies of isomers, kcal/mol (electronic energies, gas phase; best shapes found)

| isomer | energy |
|---|---|
| O=C1N=C(C=S)CC1N[SiH3] | 0.0 |
| C=C(C=S)N([SiH3])C(=O)C=N | 10.2 ± 0.8 |
| N=C1C/C(=C\[S-])[N+]([SiH3])=C1O | 17.2 ± 2.1 |
| O=C1C2CC(=CSN2)N1[SiH3] | 24.4 ± 0.7 |
| O=C1[C@@H]2C[C@@H](C=[S+]N2)N1[SiH2-] | 46.0 ± 2.1 |

| isomer | energy |
|---|---|
| C/C=C(N=S)/C(N)=N\C | 0.0 |
| C/C=C(N=S)\C(N)=N/C | 1.2 ± 2.1 |
| CC=C=C(N)N(C)N=S | 26.9 ± 2.1 |
| C/N=N\SC(C)C#CN | 28.4 ± 2.1 |
| C/C=C1\C(N)=[N+](C)N1[S-] | 39.1 ± 2.1 |

| isomer | energy |
|---|---|
| CC1=NC(=C=C=O)PO1 | 0.0 |
| O=C=C1[C@@H]2N3C[C@H]3OP12 | 22.9 ± 0.6 |
| O=C=C1[C@@H]2N3C[C@@H]3OP12 | 23.6 ± 0.6 |
| O=C=C1P/C1=N\CC=O | 36.0 ± 0.6 |
| O=C=C=C1POC2CN12 | 36.6 ± 0.6 |
| OC#CC1=POC2CN12 | 49.1 ± 0.6 |
| O=CC1=P2=C1N1CC1O2 | 53.7 ± 0.7 |
| O=C=C=CPOC1C=N1 | 60.4 ± 0.6 |
| O=C=C=C(PO)N1C=C1 | 82.3 ± 0.6 |

| isomer | energy |
|---|---|
| C=N[C@@H](C)C[C@H](O)CC | 0.0 |
| CC[C@@H]1C[C@H](N(C)C)O1 | 15.1 ± 0.6 |
| CC[C@@H]1C[C@H](C)N(C)O1 | 22.8 ± 0.6 |

| isomer | energy |
|---|---|
| C[C@@H]1[C@@H](C)N[Si@H](C)[C@H]1C | 0.0 |
| C[C@@H]1[C@@H](C)C[SiH2]N[C@@H]1C | 9.2 ± 0.6 |
| CC[C@@]1(C)C[SiH2]N[C@@H]1C | 10.3 ± 0.6 |
| C/C=C(\C)C(C)N[SiH2]C | 22.3 ± 0.6 |

| isomer | energy |
|---|---|
| CC(=P)CCC(C)C | 0.0 |
| CCC(C)(C)C(C)=P | 0.6 ± 0.6 |
| C=C(C)CCC(C)P | 2.7 ± 0.6 |
| C=C(P)CCC(C)C | 3.4 ± 0.6 |
| CC1(C)CCC1(C)P | 5.0 ± 0.6 |